Calculated reactions, lowest barriers found (electronic energies, gas phase; relative to separate molecules; products apart, ions in contact; from a machine-learned potential)

**CCCN1[C@H](C)[C@H]2S[C@H]21**
→ CCCN1CC(=S)C1C: barrier 1.84 ± 0.03 eV; ΔE = -0.07 ± 0.03 eV
→ CCCN1[CH-][S+]=CC1C: barrier 1.84 ± 0.09 eV; ΔE = +0.76 ± 0.03 eV  (ring opening)
→ C/C=C/S/C=N\CCC: barrier 2.56 ± 0.09 eV; ΔE = -0.47 ± 0.03 eV
→ CCCN1C(S)=CC1C: barrier 2.76 ± 0.09 eV; ΔE = +0.16 ± 0.03 eV
→ CC/C=N/[C@H](C)[C@@H]1CS1: barrier 2.82 ± 0.09 eV; ΔE = -0.64 ± 0.03 eV
→ CCCN1C(C)=CC1S: barrier 2.85 ± 0.03 eV; ΔE = +0.14 ± 0.03 eV
→ CCCN1[C@H](C)[C@H]1C=S: barrier 2.98 ± 0.09 eV; ΔE = +0.17 ± 0.03 eV

**O[C@]12C[C@]1(Cl)O2.S=CC1=CC1**
→ O=C(O)C[C@]1(Cl)[C@@H]2C[C@@]21C=S: barrier -0.02 ± 0.03 eV; ΔE = -5.22 ± 0.04 eV

**C=NC(C)(O)N1OO1.NC=C=NCF**
→ CC(O)(NC/C(C=N)=N/CF)N1OO1: barrier 1.01 ± 0.04 eV; ΔE = -1.54 ± 0.04 eV  (addition)

**CC(=N)C1CS1.CC(N)/C=C/F**
→ CC(=N)/C=C\[S-].CC([NH3+])/C=C/F: barrier 2.14 ± 0.09 eV; ΔE = -0.02 ± 0.04 eV

**CC(C)/C(=N/O)ONS**
→ CC(C)C(=O)N(O)[SH]=N: barrier 0.35 ± 0.03 eV; ΔE = -0.58 ± 0.03 eV  ([2,3] sigmatropic shift)
→ CC(C)/C(O)=N/O.N=S: barrier 1.88 ± 0.03 eV; ΔE = -0.58 ± 0.09 eV

**CCNSCO.N=C(O)N=S**
→ CCNSCOS/N=C(\N)O: barrier -0.01 ± 0.09 eV; ΔE = -1.56 ± 0.09 eV  (addition)